Loss of hydrogen fluoride, calculated (gas phase, no zero-point energy; products apart; closed-shell steps only; ±0.03 eV)

reaction energy in eV
OCC(O)(F)C=C=NO>>F.O=C(C=C=NO)CO  0.24
CN[C@@]1(F)O[C@@H]1C>>C/N=C1\OC1C.F  0.76
C=NC(C)(F)N=C(C)C>>C=N/C(C)=N\C(=C)C.F  0.67
C/C(=C(/N)CON)C(C)CF>>C=C(C)/C(C)=C(\N)CON.F  0.40